Retro-[4+2] cycloaddition: 10 computed examples (gas phase, electronic energies; closed-shell steps only; ±0.6 kcal/mol)

(barrier; kcal/mol)
CC1=C(C)ON(C)CC1 → C=C(C)C(C)=O.C=NC: 26
CC1=CCSC(F)(S)O1 → C=CC(C)=O.FC(=S)S: 36
NCC1=C=CCCO1 → C=CC#CCN.C=O: 39
FC1=C2CCSC12Br → C=C1C(F)=C1Br.C=S: 47
NC1=NC(=S)CCO1 → C=C.NC(=O)N=C=S: 47
CC(C)C1=C=CC(F)=NS1 → C#CC(=S)C(C)C.N#CF: 53
C[C@H]1N[C@@H]2C=C[C@H]12 → C1=CC=C1.CC=N: 58
C#CC1=NC(Cl)COC1 → C#CC(=C)/N=C\Cl.C=O: 59
OC(Cl)C1=NCC=CO1 → C#C.C=NC(=O)C(O)Cl: 69
CC1CCC(Cl)=NC1 → C=CC.C=NC(=C)Cl: 70